Calculated reaction energies (gas phase, no zero-point energy; products apart; ±0.6 kcal/mol)

Reactions of CC(N)(N)NC#CS

| product | reaction energy (kcal/mol) |
|---|---|
| CC(=N)N.N=C=CS | +0.1 |
| CC(N)(N)[NH+]=C=C[S-] | +5.7 |
| CC(=N)NC#CS.N | +8.7 |
| NC1(N)CC(S)[C]N1 | -3.9 |